Calculated reactions, lowest barriers found (gas phase, electronic energies; relative to separate molecules; closed-shell steps only)

reaction, barrier, reaction energy (kcal/mol)
CC(N)(N)CCl.N#CCC(CF)C1=NS1 >> C[C@@](N)(CCl)NC(=N)C[C@@H](CF)C1=NS1  59 ± 1  -14 ± 1
C=COSC1(B(N)OC)CC1 >> COB(N)C(=S)CCCC=O  41 ± 1  -32 ± 1
C=COSC1(B(N)OC)CC1 >> COB1NCCOSC12CC2  87 ± 1  -6 ± 1
C=C=C(F)Cl.NN1CC1CCl >> NN1/C(=C(/F)Cl)CCC1CCl  45 ± 2  -69 ± 1